[1,3] hydrogen shift, calculated (gas phase, no zero-point energy; closed-shell steps only; from a machine-learned potential, ±2 kJ/mol)

(reaction energy; kJ/mol)
C/N=N/C(O)(F)F → C=NNC(O)(F)F: -10
C=NC(F)(C#N)C(C)=O → C=NC(F)(C#N)C(=C)O: +39
CC1=CC2(CC2)N1 → C=C1[CH-]C2(CC2)[NH2+]1: +201
C/N=C(/N)N(C)C=O → CNC(=N)N(C)C=O: -11
NC/C=C(\F)NO → NCC/C(F)=N/O: -62